Dissociation, calculated (electronic energies, gas phase; products in contact; closed-shell steps only; machine-learned potential)

barrier, reaction energy in kcal/mol
CN(SO)/C(P)=N/P(O)Br | C/N=C(/P)N=P(=[OH+])Br.O[S-] | 64.6 ± 2.1 | +58.4 ± 2.1
C=CNONC | C=C[NH-].C[NH+]=O | 14.4 ± 2.1 | +9.7 ± 2.0
C=Cc1cccc[n+]1COC | C=Cc1ccccn1.C=[O+]C | 41.4 ± 0.8 | +39.3 ± 0.8
C=C=C(CNC)NCBr | C=C=C(CNC)[NH+]=C.[Br-] | 24.5 ± 0.6 | +14.4 ± 0.6
CCCNC(Cl)CC | CC/C=[NH+]/CCC.[Cl-] | 21.7 ± 0.6 | +5.8 ± 0.6
C[SiH2]/C(=C/C(N)Br)CCO | C[SiH2]/C(=C/C=[NH2+])CCO.[Br-] | 17.4 ± 0.7 | +11.4 ± 0.7
O=C1OC([O-])=C(c2ccncc2)C1F | O=C1C=C(c2ccncc2)C(=O)O1.[F-] | 18.9 ± 1.0 | +11.1 ± 1.0
NC#CN(CN)OO | NCN=C=C=[NH2+].[O-]O | 23.7 ± 2.1 | +13.2 ± 2.1
CCP(N)C(N)(Cl)CC | CCC(N)=P(=[NH2+])CC.[Cl-] | 13.9 ± 0.6 | +6.6 ± 0.6